O=C=Cc1ccccc1 with 11 partners: lowest computed barriers found (electronic energies, gas phase; reactants and products apart; from a machine-learned potential)

diazomethane: N#N.O=C1CC1c1ccccc1, barrier 31 ± 4 kJ/mol, ΔE -206 ± 4 kJ/mol
dimethylborane: CB(C)O/C=C\c1ccccc1, barrier 33 ± 4 kJ/mol, ΔE -236 ± 4 kJ/mol
formic acid: O=COC(=O)Cc1ccccc1, barrier 62 ± 2 kJ/mol, ΔE -92 ± 2 kJ/mol
hydrogen bromide: O=C(Br)Cc1ccccc1, barrier 66 ± 3 kJ/mol, ΔE -113 ± 3 kJ/mol
ethanol: CCOC(=O)/C=C1/C=CC=CC1, barrier 128 ± 2 kJ/mol, ΔE -52 ± 2 kJ/mol
hydroxylamine: NOC(=O)/C=C1/C=CC=CC1, barrier 131 ± 3 kJ/mol, ΔE -44 ± 3 kJ/mol
hydrogen sulfide: O=C(S)Cc1ccccc1, barrier 144 ± 3 kJ/mol, ΔE -117 ± 3 kJ/mol
pyrrole: O=C1C=C2C=CC=C[C@@H]2[C@@H]2NC=C[C@H]12, barrier 153 ± 4 kJ/mol, ΔE 10 ± 4 kJ/mol
1-methoxybutadiene: CO/C=C/[C@@H]1C[C@H]2C=C[C@]1(C=C=O)C=C2, barrier 157 ± 3 kJ/mol, ΔE 35 ± 3 kJ/mol
furan: O=C1C=C2C=CC=C[C@@H]2[C@@H]2OC=C[C@H]12, barrier 161 ± 2 kJ/mol, ΔE -21 ± 2 kJ/mol
water: O=C(O)/C=C1/C=CC=CC1, barrier 162 ± 2 kJ/mol, ΔE -35 ± 2 kJ/mol